Computed barriers and reaction energies (gas phase, electronic energies; reactants and products apart; ±0.5 kcal/mol)

reactant: CSN1[CH:1]=[CH:2]1.O=C1OC([CH3:3])=[CH:4]1
product: CSN1[CH2:1][C@@H:2]1[C@@H:4]1C(=O)OC1=[CH2:3]
bonds: broken C3-H5; formed C1-H5, C2-C4
reaction energy: -71 kcal/mol
barrier: 17 kcal/mol

* * *

reactant: CO[C:1](CO)([OH:2])[CH:3]=C=[O:4]
product: C(#[CH:3])[OH:4].CO[C:1](CO)=[O:2]
bonds: broken C1-C3, O2-H5; formed O4-H5
reaction energy: 30 kcal/mol
barrier: 43 kcal/mol

reactant: COC(O)(C[OH:3])[CH:1]=[C:2]=O
product: COC1(O)C[O:3][C:2](=O)[CH2:1]1
bonds: broken O3-H4; formed C1-H4, C2-O3
reaction energy: -30 kcal/mol
barrier: 48 kcal/mol

reactant: CO[C:1](CO)([OH:2])[CH:3]=C=O
product: CO[C:1](CO)=[O:2].O=C=[CH2:3]
bonds: broken C1-C3, O2-H4; formed C3-H4
reaction energy: -4 kcal/mol
barrier: 53 kcal/mol

reactant: CO[C:1](O)(C=[C:2]=O)[CH2:3]O
product: CO/[C:1](O)=C/[C:2](=O)[CH2:3]O
bonds: broken C1-C3; formed C2-C3
reaction energy: -13 kcal/mol
barrier: 64 kcal/mol

reactant: O=[C:3]=[CH:2]C(O)(CO)O[CH3:1]
product: O=[C:3]1[CH2:1]OC(O)(CO)[CH2:2]1
bonds: broken C1-H4; formed C1-C3, C2-H4
reaction energy: -26 kcal/mol
barrier: 68 kcal/mol

* * *

reactant: N[C@H:1]1[O:2][C@:3]1(O)[SH:4]
product: N[CH:1]([C:3](O)=[O:2])[SH:4]
bonds: broken C1-O2, C3-S4; formed C1-S4
reaction energy: -34 kcal/mol
barrier: 11 kcal/mol

reactant: S[C@:4]1([OH:5])[C@@H:2]([NH2:1])[O:3]1
product: S[C:4]([CH:2]=[O:3])=[O:5].[NH3:1]
bonds: broken N1-C2, O3-C4, O5-H6; formed N1-H6
reaction energy: -10 kcal/mol
barrier: 21 kcal/mol

reactant: N[C@H]1[O:1][C@@:2]1(S)[OH:3]
product: NC([OH:1])[C:2](S)=[O:3]
bonds: broken O1-C2, O3-H4; formed O1-H4
reaction energy: -26 kcal/mol
barrier: 28 kcal/mol

reactant: N[C@H:1]1[O:2][C@:3]1([OH:4])[SH:5]
product: [NH2+]=[CH:1][C:3](=[O:2])[S-:5].[OH2:4]
bonds: broken C1-O2, C3-O4, S5-H6; formed O4-H6
reaction energy: 2 kcal/mol
barrier: 43 kcal/mol